Calculated reaction path (gas phase, electronic energies; ±1.9 kJ/mol)

C=CC[C@@]([O-])(C[C@@H]1CO1)OC → C=CC[C@]1(OC)C[C@@H](C[O-])O1

24
reactant, positions in Å
C -0.45 0.14 1.63
C 0.13 0.46 0.23
O 1.37 0.86 0.25
O -0.09 -0.89 -0.48
C 0.95 -1.24 -1.35
C -0.84 1.43 -0.50
C 0.50 -0.71 2.40
C 0.37 -2.16 2.43
O -0.00 -1.39 3.58
C -0.38 1.74 -1.88
C -1.14 1.72 -2.97
H -1.42 -0.38 1.54
H -0.61 1.08 2.16
H 1.01 -2.33 -1.38
H 1.89 -0.82 -1.00
H 0.77 -0.88 -2.38
H -1.86 1.03 -0.52
H -0.84 2.35 0.09
H 1.49 -0.29 2.52
H -0.45 -2.61 1.88
H 1.25 -2.78 2.56
H 0.68 1.96 -1.96
H -0.74 1.94 -3.95
H -2.20 1.48 -2.91

24
transition state, 96 kJ/mol above the reactant
C -0.66 -0.03 1.66
C -0.21 0.19 0.22
O 1.14 0.24 0.38
O -0.67 -0.98 -0.55
C 0.25 -1.47 -1.49
C -0.79 1.44 -0.46
C 0.72 -0.39 2.14
C 1.03 -1.78 2.45
O 0.41 -1.55 3.66
C -0.17 1.71 -1.79
C -0.85 1.93 -2.92
H -1.37 -0.84 1.80
H -1.04 0.88 2.12
H 0.04 -2.53 -1.62
H 1.27 -1.34 -1.13
H 0.15 -0.97 -2.46
H -1.87 1.34 -0.56
H -0.57 2.28 0.21
H 1.31 0.34 2.68
H 0.53 -2.50 1.78
H 2.11 -2.02 2.50
H 0.91 1.71 -1.81
H -0.35 2.11 -3.86
H -1.94 1.91 -2.94

24
product, 49 kJ/mol relative to the reactant
C -0.79 -0.16 1.65
C -0.43 -0.03 0.17
O 0.96 -0.12 0.42
O -0.94 -1.10 -0.60
C -0.06 -1.61 -1.59
C -0.78 1.32 -0.46
C 0.72 -0.18 1.89
C 1.25 -1.41 2.61
O 0.86 -1.37 3.90
C -0.03 1.62 -1.72
C -0.58 2.06 -2.85
H -1.26 -1.11 1.90
H -1.35 0.67 2.07
H -0.55 -2.49 -2.00
H 0.89 -1.89 -1.14
H 0.11 -0.89 -2.39
H -1.86 1.36 -0.64
H -0.53 2.08 0.28
H 1.12 0.72 2.36
H 0.86 -2.29 2.02
H 2.36 -1.43 2.44
H 1.04 1.48 -1.66
H 0.02 2.28 -3.72
H -1.65 2.20 -2.93

Changing bonds at start, saddle and product (Å; atoms numbered as listed): C7–O9 1.45, 1.94, 2.34; O3–C7 2.80, 1.92, 1.50